Calculated relative energies of isomers, kcal/mol (gas phase, electronic energies; best shapes found; from a machine-learned potential, ±0.6 kcal/mol)

isomer,energy
O=P(O)(O)OC(O)CO,0.0
OC1COP(O)(O)(O)O1,9.4
O=P([O-])(O)[OH+]C(O)CO,31.4

isomer,energy
C=CC1=C(C)C(Cl)CO1,0.0
C=C=C1OC[C@@H](Cl)[C@@H]1C,21.4
C=C=C1OC[C@@H](Cl)[C@H]1C,22.1
CC#C/C(C)=C(/Cl)CO,24.8
C/C(C#CCCl)=C/CO,30.8
C=C=C1[C@@H](C)[C@H](Cl)[C@H]1O,31.4
C=C=C=C(C)C(Cl)CO,36.0
C[C@@H]1C#CCOC[C@@H]1Cl,44.3